Easiest reactions found, calculated (gas phase, no zero-point energy; products apart; from a machine-learned potential)

From C[C@@H]1SOS[C@H]1C

| product | barrier (kcal/mol) | reaction energy (kcal/mol) | kind |
|---|---|---|---|
| CC1SS(=O)C1C | 26 ± 2 | -12 ± 1 | [1,2] shift of a group |
| CC(=S)C(C)[SH]=O | 41 ± 1 | 6 ± 1 |  |
| C=CC(C)SOS | 67 ± 1 | 21 ± 1 |  |
| CC1CCSOS1 | 92 ± 1 | -2 ± 1 |  |

From COC1NC/C(=C(\C)F)O1

| product | barrier (kcal/mol) | reaction energy (kcal/mol) | kind |
|---|---|---|---|
| CO/C=N\C/C(O)=C(\C)F | 47 ± 1 | 5 ± 1 |  |
| CO/C=N/C/C(O)=C(\C)F | 48 ± 1 | 0 ± 1 |  |
| CO/C=N\CC(=O)C(C)F | 55 ± 1 | -4 ± 1 |  |
| CC(C)(F)C(=O)CNC=O | 70 ± 2 | -37 ± 1 |  |
| C=C=C1CNC(OC)O1.F | 75 ± 1 | 29 ± 1 | loss of hydrogen fluoride |
| C=C(F)C(=C)OC(N)OC | 77 ± 1 | 9 ± 1 |  |